Isomers, calculated energies in kcal/mol (gas phase, electronic energies; best shapes found; machine-learned potential, ±0.7 kcal/mol)

CC(=S)/C=C1/OCC(C)O1  0.0
CC(=C=C=O)SC(C)CO  19.9
CC#CC(=S)OC(C)CO  26.7
CC(=S)C#COC(C)CO  42.3
CC(=S)[C@@H]1[C]O[C@@H](C)CO1  60.9

---

CC/N=C(/C)C(Cl)C=O  0.0
CCN1OCC(Cl)=C1C  31.6
CC[NH+]1OC=C(Cl)[C-]1C  85.1